Loss of water: 25 computed examples (electronic energies, gas phase; products apart; closed-shell steps only)

(reaction energy, barrier; kcal/mol)
CS[C@@](C)([SiH3])[C@H](N)O → CSC(C)([SiH3])C=N.O: +12.9 ± 0.6, 50.0 ± 0.6
N[C@@](O)(C[C@H]1CO1)c1cccs1 → N=C(CC1CO1)c1cccs1.O: +10.3 ± 0.8, 50.0 ± 0.8
CP(C)C(N)(O)CCCl → CP(C)/C(N)=C/CCl.O: +11.1 ± 0.6, 50.2 ± 0.6
CCC(N)(O)c1ccc(OC)cc1 → CCC(=N)c1ccc(OC)cc1.O: +10.1 ± 0.9, 52.1 ± 0.9
CC(=O)NCC(N)(O)S → CC(=O)NCC(=N)S.O: +11.1 ± 0.6, 52.9 ± 0.6
CCC(N)(O)CBr → CCC(=N)CBr.O: +14.3 ± 0.5, 53.3 ± 0.5
CC(C)(C)C(N)(O)CCCO → CC(C)(C)C(=N)CCCO.O: +10.1 ± 0.8, 53.6 ± 0.8
NC(O)CC1CCC1 → N=CCC1CCC1.O: +12.9 ± 0.6, 54.1 ± 0.6
C[C@@H]1CC[C@@](N)(O)[C@@H](N)C1 → C[C@@H]1CCC(=N)[C@@H](N)C1.O: +15.5 ± 0.7, 54.2 ± 0.7
CSCC(N)(O)CCO → CSCC(=N)CCO.O: +11.8 ± 0.6, 54.7 ± 0.6
C#CCCC(N)O → C#CCCC=N.O: +12.9 ± 0.5, 55.1 ± 0.5
CC(C)C(N)(O)CS(C)=O → CC(C)/C(N)=C/S(C)=O.O: +14.1 ± 0.7, 55.7 ± 0.7
NC(O)(CF)Cc1ccc(F)cc1 → N=C(CF)Cc1ccc(F)cc1.O: +15.4 ± 0.9, 55.8 ± 0.9
CC(N)(O)CCl → C/C(N)=C/Cl.O: +14.1 ± 0.4, 57.9 ± 0.4
NC(O)(C=O)CCC(=O)O → N=C(C=O)CCC(=O)O.O: +12.1 ± 0.7, 58.5 ± 0.7
C=CC(C)(N)O → C=CC(=C)N.O: +12.0 ± 0.4, 58.7 ± 0.4
NC(O)(CCl)CCF → N/C(=C\Cl)CCF.O: +12.1 ± 0.6, 59.0 ± 0.6
CC(=O)OC[C@@](N)(O)[C@H]1CO1 → CC(=O)OCC(=N)C1CO1.O: +14.7 ± 0.8, 59.3 ± 0.8
NC(O)CCF → N/C=C\CF.O: +14.7 ± 0.4, 59.7 ± 0.4
NC(O)CC(F)F → N/C=C/C(F)F.O: +14.6 ± 0.5, 59.8 ± 0.5
C=C(C)C(N)(O)Br → C=C(C)C(=N)Br.O: +10.0 ± 0.5, 59.9 ± 0.5
CC(N)(O)[SiH3] → CC(N)=[SiH2].O: +29.1 ± 0.4, 60.1 ± 0.4
CCN(NCO)C(=N)N → C=NN(CC)C(=N)N.O: +14.4 ± 0.6, 60.2 ± 0.6
C[C@@H](Cl)[C@@H](O)NO → CC(Cl)C(=N)O.O: -35.0 ± 0.5, 64.0 ± 0.5
CC(O)(CN)CN → CC1(CN)CN1.O: +26.4 ± 0.5, 86.4 ± 0.5